Lowest calculated barriers found (gas phase, electronic energies; reactants and products apart; closed-shell steps only; machine-learned potential)

Start: COC1=C(Cl)ONCC1
→ C=C(OC)C(=O)Cl.C=N: activation energy 17.8 ± 0.6 kcal/mol, reaction energy -22.1 ± 0.6 kcal/mol  (retro-[4+2] cycloaddition)

Start: C=CCS.NP(F)C(=O)N1OS1
→ NP(F)C(O)(C/C=C\S)N1OS1: activation energy 30.6 ± 0.9 kcal/mol, reaction energy -16.3 ± 0.9 kcal/mol  (addition)
→ NP(F)C(OC/C=C/S)N1OS1: activation energy 38.2 ± 0.8 kcal/mol, reaction energy -4.2 ± 0.8 kcal/mol  (addition)
→ CC(CS)NP(F)C(=O)N1OS1: activation energy 56.0 ± 0.8 kcal/mol, reaction energy -20.4 ± 0.8 kcal/mol  (addition)
→ O=C(N1OS1)P(F)NCCCS: activation energy 66.7 ± 0.8 kcal/mol, reaction energy -18.3 ± 0.8 kcal/mol  (addition)

Start: C=CO.OCC1C=CCC1
→ CC=O.OCC1C=CCC1: activation energy 27.0 ± 0.4 kcal/mol, reaction energy -9.3 ± 0.4 kcal/mol
→ O=CC[C@@H]1CC[C@@H](CO)C1: activation energy 27.9 ± 0.4 kcal/mol, reaction energy -30.3 ± 0.4 kcal/mol  (addition)
→ O=CC[C@@H]1CCC[C@H]1CO: activation energy 29.4 ± 0.4 kcal/mol, reaction energy -32.3 ± 0.4 kcal/mol  (addition)
→ C[C@@H](O)[C@H]1C=C(CO)CC1: activation energy 40.3 ± 0.4 kcal/mol, reaction energy -24.2 ± 0.4 kcal/mol  (addition)
→ C[C@@H](O)[C@H]1C=CC[C@@H]1CO: activation energy 41.1 ± 0.4 kcal/mol, reaction energy -25.5 ± 0.4 kcal/mol  (addition)
→ OCC[C@@H]1C=CC[C@H]1CO: activation energy 45.6 ± 0.4 kcal/mol, reaction energy -22.3 ± 0.4 kcal/mol  (addition)
→ C=CO[C@@H]1CCC[C@H]1CO: activation energy 50.7 ± 0.4 kcal/mol, reaction energy -14.9 ± 0.4 kcal/mol  (addition)
→ OCCOCC1C=CCC1: activation energy 65.5 ± 0.4 kcal/mol, reaction energy -12.6 ± 0.4 kcal/mol  (addition)

Start: CCN(C)C(C)ONC
→ C=CN(C)CC.CNO: activation energy 49.8 ± 0.6 kcal/mol, reaction energy +17.4 ± 0.6 kcal/mol
→ CCN(C)C(C)[NH+](C)[O-]: activation energy 56.8 ± 2.1 kcal/mol, reaction energy +15.1 ± 0.6 kcal/mol  ([1,2] shift of a group)
→ C=N.CCN(C)C(C)O: activation energy 59.6 ± 0.6 kcal/mol, reaction energy -16.6 ± 0.6 kcal/mol
→ C=NC(C)ONC.CC: activation energy 87.0 ± 2.1 kcal/mol, reaction energy +13.4 ± 0.6 kcal/mol  (loss of ethane)

Start: CC(=O)C1C=CCC1.F
→ C[C@@](O)(F)[C@@H]1C=CCC1: activation energy 31.8 ± 0.6 kcal/mol, reaction energy -11.5 ± 0.6 kcal/mol  (addition)
→ CC(=O)[C@@H]1CC[C@@H](F)C1: activation energy 43.4 ± 0.6 kcal/mol, reaction energy -14.8 ± 0.6 kcal/mol  (addition)
→ CC(=O)[C@@H]1CC[C@H](F)C1: activation energy 45.4 ± 0.6 kcal/mol, reaction energy -13.5 ± 0.6 kcal/mol  (addition)
→ CC(=O)[C@@H]1CCC[C@H]1F: activation energy 45.5 ± 0.6 kcal/mol, reaction energy -13.8 ± 0.6 kcal/mol  (addition)

Start: CC1=C(Cl)SCC1
→ CC1(C(=S)Cl)CC1: activation energy 65.4 ± 2.1 kcal/mol, reaction energy +19.3 ± 0.5 kcal/mol  ([1,3] shift of a group)
→ C/C=C(/C)C(=S)Cl: activation energy 74.2 ± 0.5 kcal/mol, reaction energy +13.9 ± 0.5 kcal/mol
→ CC1=C[S+](Cl)[CH-]C1: activation energy 89.6 ± 0.5 kcal/mol, reaction energy +25.7 ± 0.5 kcal/mol

Start: Cl.NCC1C=CCC1
→ NC[C@@H]1CCC[C@@H]1Cl: activation energy 32.6 ± 0.6 kcal/mol, reaction energy -18.1 ± 0.6 kcal/mol  (addition)
→ NC[C@@H]1CC[C@H](Cl)C1: activation energy 33.5 ± 0.6 kcal/mol, reaction energy -18.6 ± 0.6 kcal/mol  (addition)
→ NC[C@@H]1CC[C@@H](Cl)C1: activation energy 39.0 ± 0.6 kcal/mol, reaction energy -18.5 ± 0.6 kcal/mol  (addition)

Start: C[C@@H](S)C[C@@H](O)CCN
→ CC(O)CCN.CC=S: activation energy 80.8 ± 0.6 kcal/mol, reaction energy +24.4 ± 0.6 kcal/mol
→ CC(S)CC=O.CCN: activation energy 95.9 ± 0.6 kcal/mol, reaction energy +16.0 ± 0.6 kcal/mol

Start: C1=CC(C2CCC2)CC1.O=[O+][O-]
→ C1CC([C@@H]2CC[C@@H]3OOO[C@@H]32)C1: activation energy -0.3 ± 0.5 kcal/mol, reaction energy -61.2 ± 0.5 kcal/mol  ([3+2] cycloaddition)

Start: SC1C=CCC1.c1ccncc1
→ S[C@@H]1CC[C@@H]2[C@H]1[C@H]1C=C[C@@H]2N=C1: activation energy 29.8 ± 0.9 kcal/mol, reaction energy -5.7 ± 0.9 kcal/mol  ([4+2] cycloaddition)
→ S[C@@H]1CC=C[C@H]1[C@@H]1C=CN=CC1: activation energy 51.5 ± 0.8 kcal/mol, reaction energy +9.2 ± 0.8 kcal/mol  (addition)
→ S[C@@H]1CCC=C1[C@H]1C=CCC=N1: activation energy 56.0 ± 0.9 kcal/mol, reaction energy +6.3 ± 0.8 kcal/mol  (addition)

Start: C/C(=C\Cl)P1ON[C@@H]2C[C@@]21C
→ C/C(CC=N)=[P+]([O-])\C(C)=C\Cl: activation energy 39.2 ± 0.8 kcal/mol, reaction energy -28.7 ± 0.8 kcal/mol
→ C/C(CCl)=[P+]1\O[N-][C@@H]2C[C@@]21C: activation energy 56.8 ± 2.2 kcal/mol, reaction energy +37.6 ± 2.1 kcal/mol  ([1,5] hydrogen shift)
→ C[C@]12C[C@H]1N1OP2[C@]1(C)CCl: activation energy 88.7 ± 0.9 kcal/mol, reaction energy +12.6 ± 0.8 kcal/mol
→ C[C@@H]1[C@@H](Cl)N2OP1[C@@]1(C)C[C@@H]21: activation energy 95.9 ± 0.9 kcal/mol, reaction energy -11.8 ± 0.8 kcal/mol
→ C[C@@H]1[C@@H](Cl)C[C@]23C[C@H]2NOP13: activation energy 106.5 ± 0.8 kcal/mol, reaction energy -12.4 ± 0.8 kcal/mol

Start: Br.COc1ccc(C2C=CCC2)cc1
→ CO[C@]1(Br)C=C[C@H]([C@@H]2C=CCC2)C=C1: activation energy 27.0 ± 1.0 kcal/mol, reaction energy +14.3 ± 1.0 kcal/mol  (addition)
→ COC1=CC=C([C@@H]2C=CCC2)[C@@H](Br)C1: activation energy 32.0 ± 1.0 kcal/mol, reaction energy +7.3 ± 1.0 kcal/mol  (addition)